Calculated reactions, lowest barriers found (gas phase, electronic energies; reactants and products apart; closed-shell steps only; machine-learned potential)

# C=C1NNC1Cl.Cc1coc(O)c1

| product | barrier (kcal/mol) | reaction energy (kcal/mol) | kind |
|---|---|---|---|
| CC1=COC(=O)[C@@H]1[C@@]1(C)NN[C@@H]1Cl | 17.5 ± 0.9 | -38.2 ± 0.9 | addition |
| C[C@@]1(CC2=NN[C@H]2Cl)C=C(O)OC1 | 30.6 ± 0.9 | -20.2 ± 0.9 | addition |
| C=C1C=C(O)O[C@@H]1[C@]1(C)NN[C@H]1Cl | 42.0 ± 2.2 | -18.1 ± 0.9 | addition |

# N[C@@]1(Cl)CC=C=CN[C@@]1(N)O

| product | barrier (kcal/mol) | reaction energy (kcal/mol) | kind |
|---|---|---|---|
| NC1=NC=C=CCC1(N)Cl.O | 40.8 ± 0.8 | 10.4 ± 0.8 | loss of water |

# CS(=O)COP(=O)([O-])O

| product | barrier (kcal/mol) | reaction energy (kcal/mol) | kind |
|---|---|---|---|
| O=S1COP([O-])(O)(O)C1 | 45.7 ± 0.6 | 43.3 ± 0.6 |  |
| [CH2-][S+](O)COP(=O)([O-])O | 46.4 ± 0.6 | 22.4 ± 0.6 |  |
| C[S+](O)[CH-]OP(=O)([O-])O | 51.1 ± 0.6 | 26.5 ± 0.7 | [1,3] hydrogen shift |
| CS1(O)COP(=O)([O-])O1 | 60.2 ± 0.6 | 46.5 ± 0.6 |  |

# C=C(C)/C(=C/F)C(C)(C)O

| product | barrier (kcal/mol) | reaction energy (kcal/mol) | kind |
|---|---|---|---|
| CC1=C(C(C)(C)O)C(F)C1 | 33.5 ± 0.7 | -1.0 ± 0.7 | ring closure (ring of 4) |
| CC(C)=C=CF.CC(C)=O | 52.5 ± 0.7 | 21.5 ± 0.7 | loss of acetone |
| CC1(C)OC(C)(C)C1=CF | 63.4 ± 0.7 | 1.6 ± 0.7 |  |
| CC1COC(C)(C)/C1=C\F | 68.9 ± 0.8 | -11.2 ± 0.7 |  |
| C=C(C)O.CC(C)=C=CF | 72.7 ± 0.7 | 32.5 ± 0.7 |  |
| C=C(C)/C=C/F.CC(C)=O | 80.2 ± 0.7 | 5.2 ± 0.7 | loss of acetone |
| C.C=C(C)/C(=C/F)C(C)=O | 86.0 ± 0.7 | 6.0 ± 0.7 | loss of methane |
| C[C@@H]1CC[C@@](C)(O)/C1=C\F | 102.4 ± 0.7 | -17.5 ± 0.7 |  |

# CC[C@@H](NC)[C@@H](CC)OC

| product | barrier (kcal/mol) | reaction energy (kcal/mol) | kind |
|---|---|---|---|
| C/C=C\C(CC)OC.CN | 70.4 ± 0.7 | 16.8 ± 0.7 | loss of methylamine |
| CC.CCC(/C=N\C)OC | 108.1 ± 0.7 | 17.1 ± 0.7 | loss of ethane |

# CC1=CCNN1.CCCC(C)=O

| product | barrier (kcal/mol) | reaction energy (kcal/mol) | kind |
|---|---|---|---|
| CCC[C@@](C)(O)[C@@H]1CNN=C1C | 27.8 ± 0.8 | -22.8 ± 0.8 | addition |
| CCC[C@@](C)(O)[C@H]1CNN=C1C | 33.9 ± 0.8 | -22.6 ± 0.8 | addition |